Computed reactions, easiest found (gas phase, electronic energies; reactants and products apart; ±0.8 kcal/mol)

reaction, barrier, reaction energy (kcal/mol)
CN(C)/C=C/[Si](C)(C)C.CO -> COC(C[Si](C)(C)C)N(C)C | 36.8 | -13.8
CN(C)/C=C/[Si](C)(C)C.CO -> C=CN(C)C.CO[Si](C)(C)C | 40.3 | -21.9
CN(C)/C=C/[Si](C)(C)C.CO -> C.CN(C)/C=C/[Si](C)(C)CO | 89.7 | 1.6